Calculated reaction energies (gas phase, electronic energies; reactants and products apart; ±0.8 kcal/mol)

**C=C1CCBO1.COC1CO1**

| product | reaction energy (kcal/mol) |
|---|---|
| C=C1CCB(OC(C)OC)O1 | -79.7 |
| C=C1CCCC(OC)OBO1 | -65.2 |
| C.C=C1CCB(OC2CO2)O1 | -51.1 |